Addition: 4 computed examples (gas phase, electronic energies; relative to separate molecules; machine-learned potential)

(barrier, reaction energy; kJ/mol)
FC#CN1OO1.O=C(F)C#CO | O=C(F)/C([C]O)=C(\F)[C]N1OO1 | 65 ± 4 | -10 ± 9
C/C(C=O)=C\N.C/N=N\C#CCl | C[N-]N=C=C(Cl)O/C=C(/C)C=[NH2+] | 91 ± 4 | 86 ± 4
C#CC(=O)CF.C=CCC(=S)S | C=C/C=C(\S)SC(=C)C(=O)CF | 111 ± 4 | -157 ± 4
C=C[SiH](C)S.C=NSCC#N | C=NSC=C=NCC[SiH](C)S | 168 ± 3 | 7 ± 3